Lowest calculated barriers found (electronic energies, gas phase; relative to the pair in contact; ±0.018 eV)

**C=C=[N+](C)C.N**
* C=C([NH3+])N(C)C, ΔE -0.50 eV, barrier 0.10 eV
* CN(C)[C]C[NH3+], ΔE +0.37 eV, barrier 1.08 eV